Easiest reactions found, calculated (gas phase, electronic energies; products apart; closed-shell steps only; from a machine-learned potential, ±0.6 kcal/mol)

reactant: CC(=O)C1=NC(C)CC1
product: CC1=[NH+]/C(=C(\C)[O-])CC1
barrier: 67.9 kcal/mol
reaction energy: 26.5 kcal/mol

reactant: CC(=O)C1=NC(C)CC1
product: C.CC(=O)C1=CCC=N1
barrier: 78.7 kcal/mol
reaction energy: 20.1 kcal/mol

reactant: CC(=O)C1=NC(C)CC1
product: C=CC(/N=C/C)C(C)=O
barrier: 83.0 kcal/mol
reaction energy: 24.4 kcal/mol

reactant: CC(=O)C1=NC(C)CC1
product: CC1=N/C(=C(\C)O)CC1
barrier: 88.9 kcal/mol
reaction energy: 5.7 kcal/mol